Computed reactions, easiest found (gas phase, electronic energies; reactants and products apart; machine-learned potential)

**CC1=C(C#CO)C1**
- C=C1CC1=C=CO: ΔE -30 ± 1 kJ/mol   activation energy 199 ± 1 kJ/mol
- CC(C)=C=C=C=O: ΔE -173 ± 1 kJ/mol   activation energy 230 ± 1 kJ/mol
- CC1=C(C=C=O)C1: ΔE -131 ± 1 kJ/mol   activation energy 249 ± 1 kJ/mol
- CC1=CC1=C=CO: ΔE -11 ± 1 kJ/mol   activation energy 308 ± 1 kJ/mol


**CC(=C=S)C#N.CCO[SiH2]O**
- CCO[SiH](O)S/C=C(\C)C#N: ΔE -215 ± 3 kJ/mol   activation energy 45 ± 3 kJ/mol
- CCO[SiH](O)/N=C/C(C)=C=S: ΔE -138 ± 3 kJ/mol   activation energy 178 ± 3 kJ/mol


**CC(=N)C#CBr.S=C1ON2SC12**
- CC1=C=C(Br)[C@]2(ON3S[C@@H]32)SN1: ΔE -11 ± 4 kJ/mol   activation energy 145 ± 4 kJ/mol


**C=C(CC)C(=C)C(C)Br**
- CCC1=C(C(C)Br)CC1: ΔE 17 ± 3 kJ/mol   activation energy 177 ± 3 kJ/mol
- Br.C=CC(=C)C(=C)CC: ΔE 86 ± 3 kJ/mol   activation energy 202 ± 3 kJ/mol
- C=C.C=C=C(C)C(C)Br: ΔE 156 ± 3 kJ/mol   activation energy 294 ± 3 kJ/mol
- C=C(CC)/C(C)=C/CBr: ΔE -5 ± 3 kJ/mol   activation energy 314 ± 9 kJ/mol
- C=C(/C(C)=C/C)C(C)Br: ΔE -5 ± 3 kJ/mol   activation energy 341 ± 3 kJ/mol
- C=C1CCC[C@H]1[C@@H](C)Br: ΔE -62 ± 3 kJ/mol   activation energy 422 ± 3 kJ/mol